Lowest calculated barriers found (gas phase, electronic energies; products apart; closed-shell steps only; machine-learned potential)

Start: O=C(F)C#CC1=C(O)NOC1

| product | reaction energy (eV) | barrier (eV) |
|---|---|---|
| O=C(F)C=C=C1CONC1=O | -0.79 ± 0.03 | 1.36 ± 0.04 |
| O=C(F)C#CC1=C([O-])[NH2+]OC1 | 0.52 ± 0.03 | 2.06 ± 0.03 |
| OC12NOCC1=C=C=C(F)O2 | 2.82 ± 0.03 | 2.97 ± 0.03 |

Start: CC1CON(S)C1

| product | reaction energy (eV) | barrier (eV) |
|---|---|---|
| CC(CO)CN=S | -0.58 ± 0.09 | 1.56 ± 0.02 |
| CC(C[O-])CN=[SH+] | 1.61 ± 0.09 | 1.69 ± 0.09 |

Start: CCCC(=N)CS

| product | reaction energy (eV) | barrier (eV) |
|---|---|---|
| CCC/C(N)=C\S | 0.07 ± 0.02 | 2.68 ± 0.02 |
| CCC.N=C1CS1 | 1.21 ± 0.02 | 3.58 ± 0.02 |
| CCCC#N.CS | 0.23 ± 0.02 | 4.15 ± 0.02 |
| CCC.N#CCS | 0.42 ± 0.02 | 4.38 ± 0.02 |